Calculated reaction energies (gas phase, electronic energies; products apart)

Start: CCN1C(C)=CC1O
- CC/N=C(C)/C=C/O: reaction energy -14.6 ± 0.6 kcal/mol
- CC/N=C(C)\C=C\O: reaction energy -15.0 ± 0.6 kcal/mol
- CC/N=C(C)/C=C\O: reaction energy -24.8 ± 0.6 kcal/mol
- CC/N=C(\C)CC=O: reaction energy -19.2 ± 0.6 kcal/mol
- C=C.CC1=NC(O)C1: reaction energy 14.9 ± 0.6 kcal/mol
- C=C(C)N(C=O)CC: reaction energy -30.5 ± 0.6 kcal/mol
- C=C.CC1=CC(O)N1: reaction energy 23.5 ± 0.6 kcal/mol

Start: N/C(=N\S)OCCCCl
- [NH2+]=C(N[S-])OCCCCl: reaction energy 5.9 ± 0.6 kcal/mol
- N=C=NS.OCCCCl: reaction energy 31.7 ± 0.6 kcal/mol
- C=CCO/C(N)=N/S.Cl: reaction energy 20.5 ± 0.6 kcal/mol

Start: N[SiH2]C1=C=NC=C1C[SiH3]
- N[SiH2]C1=C(C[SiH2-])C[N+]#C1: reaction energy 6.5 ± 2.1 kcal/mol
- N[SiH2]C1=C=C(C[SiH3])C=N1: reaction energy 8.4 ± 2.2 kcal/mol
- N[SiH2]C1=CN=CC12C[SiH2]2: reaction energy -56.7 ± 0.7 kcal/mol
- C=C1C=NC([SiH3])=C1[SiH2]N: reaction energy -60.6 ± 0.7 kcal/mol